Calculated reactions, lowest barriers found (gas phase, no zero-point energy; products in contact; closed-shell steps only; from a machine-learned potential)

Reactant: CSC([O-])(CCl)OO
Product: CSCC(=O)OO.[Cl-]
Barrier: 5.2 ± 0.6 kcal/mol
Reaction energy: -24.8 ± 0.6 kcal/mol

Reactant: C[C@@H]1C[C@H]1[C@@H](C)CF
Product: C/C=C/CC(C)CF
Barrier: 73.2 ± 2.1 kcal/mol
Reaction energy: -5.7 ± 0.6 kcal/mol

Reactant: C[C@@H]1C[C@H]1[C@@H](C)CF
Product: C=CCCC(C)CF
Barrier: 78.1 ± 2.1 kcal/mol
Reaction energy: -2.9 ± 0.6 kcal/mol

Reactant: C[C@@H]1C[C@H]1[C@@H](C)CF
Product: C/C(=C\C(C)C)CF
Barrier: 81.6 ± 2.1 kcal/mol
Reaction energy: -6.4 ± 0.6 kcal/mol

Reactant: C1C2OP12
Product: C=CP=O
Barrier: 22.6 ± 0.3 kcal/mol
Reaction energy: -32.1 ± 0.3 kcal/mol

Reactant: C1C2OP12
Product: C=PC=O
Barrier: 30.1 ± 0.3 kcal/mol
Reaction energy: -12.7 ± 0.3 kcal/mol

Reactant: C1C2OP12
Product: [C]1CPO1
Barrier: 40.4 ± 0.3 kcal/mol
Reaction energy: 29.9 ± 0.3 kcal/mol

Reactant: C1C2OP12
Product: OC1C=P1
Barrier: 67.2 ± 2.0 kcal/mol
Reaction energy: 2.4 ± 0.3 kcal/mol